Reactions found by calculation (gas phase, electronic energies; from a machine-learned potential, ±0.6 kcal/mol)

reactant: CC[CH:2]=C=C(C)N=[CH2:1]
product: CC[C:2]#C/C(C)=N\[CH3:1]
bonds: broken C2-H3; formed C1-H3
barrier: 37.8 kcal/mol
reaction energy: -6.5 kcal/mol

reactant: CC(N=[CH2:1])=[C:2]=C[CH2:3]C
product: C/C(=N/[CH3:1])[C:2]1=C[CH:3]1C
bonds: broken C3-H4; formed C1-H4, C2-C3
barrier: 55.0 kcal/mol
reaction energy: 14.3 kcal/mol

reactant: CC[CH:3]=[C:2]=C(C)N=[CH2:1]
product: CC[C:3]1=[CH:2]C(C)=N[CH2:1]1
bonds: broken C3-H4; formed C1-C3, C2-H4
barrier: 75.2 kcal/mol
reaction energy: -42.9 kcal/mol